[R]C[Si](C)(C)Cl with phosphaethene: computed barriers against R (electronic energies, gas phase; relative to separate molecules; lowest routes found; from a machine-learned potential, ±3 kJ/mol)

R = tert-butyl: C=P.CC(C)(C)C[Si](C)(C)Cl → CC(C)(C)C[Si](C)(C)CPCl

R,barrier / kJ/mol,reaction energy / kJ/mol
dimethylphosphino,169,-54
tert-butyl,171,-54
H,165,-53
difluoromethyl,164,-56
dihydroxyboryl,186,-56
ethynyl,158,-53